Computed reactant, transition state and product (gas phase, no zero-point energy; from a machine-learned potential, ±0.7 kcal/mol)

CON1C[C@H](F)[C@H]1Cl → C=CF.CO/N=C\Cl (retro-[2+2] cycloaddition)

Start (Å)
C 1.90 0.95 -1.00
O 0.54 0.88 -0.63
N 0.44 -0.03 0.48
C -0.81 0.41 1.19
C -1.65 -0.48 0.28
F -2.67 -1.20 0.85
C -0.36 -1.23 0.02
Cl -0.01 -1.86 -1.58
H 1.95 1.66 -1.83
H 2.51 1.30 -0.17
H 2.27 -0.02 -1.34
H -0.79 0.05 2.22
H -0.97 1.48 1.15
H -2.03 0.03 -0.60
H -0.20 -2.02 0.74

Saddle point (Å), 48.8 kcal/mol above the start
C 2.16 0.77 -1.29
O 0.95 0.02 -1.27
N 0.84 -0.62 -0.07
C -1.30 0.50 1.80
C -1.54 0.04 0.49
F -2.79 -0.48 0.35
C -0.38 -1.22 0.02
Cl -1.08 -1.91 -1.45
H 2.20 1.25 -2.26
H 2.16 1.51 -0.49
H 3.01 0.10 -1.17
H -0.31 0.83 2.08
H -2.06 0.39 2.56
H -1.32 0.70 -0.35
H -0.40 -1.96 0.81

Product (Å), 2.5 kcal/mol from the start
C 1.73 0.97 -0.73
O 0.99 -0.23 -0.94
N 1.31 -1.13 0.05
C -1.52 0.73 1.33
C -1.99 0.71 0.10
F -3.18 1.25 -0.21
C 0.71 -2.24 -0.05
Cl -0.41 -2.66 -1.28
H 1.44 1.63 -1.55
H 1.46 1.41 0.22
H 2.79 0.77 -0.77
H -0.56 0.27 1.53
H -2.07 1.18 2.14
H -1.50 0.27 -0.76
H 0.91 -3.00 0.69

Changing bonds at start, saddle and product (Å; atoms numbered as listed): N3–C4 1.50, 3.06, 3.62; C5–C7 1.52, 1.78, 4.00


CC/C=C(C)/C(F)=C/F → CC[C@H]1C(C)=C(F)[C@@H]1F (ring closure (ring of 4))

Start (Å)
C -0.20 0.64 -2.68
C -0.94 0.77 -1.35
C -0.50 -0.27 -0.37
C 0.27 -0.09 0.72
C 0.89 1.21 1.14
C 0.55 -1.23 1.59
F 1.82 -1.35 2.00
C -0.35 -2.11 2.03
F -0.01 -3.14 2.80
H -0.59 1.34 -3.42
H 0.86 0.83 -2.55
H -0.31 -0.37 -3.08
H -0.80 1.77 -0.94
H -2.01 0.65 -1.52
H -0.80 -1.29 -0.60
H 1.96 1.09 1.27
H 0.48 1.53 2.11
H 0.71 2.00 0.42
H -1.40 -2.05 1.79

Saddle point (Å), 33.3 kcal/mol above the start
C -0.62 0.55 -2.44
C -1.10 0.39 -1.00
C -0.20 -0.52 -0.21
C 0.72 -0.05 0.78
C 1.43 1.26 0.81
C 0.62 -1.00 1.75
F 1.51 -1.31 2.71
C -0.61 -1.67 1.58
F -0.71 -2.98 1.88
H -1.29 1.19 -3.01
H 0.38 0.99 -2.47
H -0.57 -0.42 -2.94
H -1.16 1.36 -0.51
H -2.11 -0.02 -1.00
H -0.00 -1.48 -0.66
H 2.51 1.10 0.75
H 1.22 1.82 1.72
H 1.15 1.87 -0.05
H -1.56 -1.16 1.67

Product (Å), 0.2 kcal/mol from the start
C -0.70 0.62 -2.11
C -1.27 0.08 -0.81
C -0.27 -0.74 -0.02
C 0.82 0.01 0.76
C 1.85 1.00 0.37
C 0.42 -0.54 1.91
F 0.83 -0.43 3.16
C -0.74 -1.30 1.35
F -0.68 -2.67 1.48
H -1.45 1.18 -2.67
H 0.14 1.29 -1.93
H -0.34 -0.19 -2.74
H -1.63 0.90 -0.18
H -2.14 -0.55 -1.03
H 0.14 -1.55 -0.63
H 2.47 0.60 -0.43
H 2.49 1.25 1.21
H 1.40 1.92 0.00
H -1.73 -0.98 1.66

Bond lengths, start to saddle to product (Å; atoms in order): C3–C8 3.02, 2.16, 1.56


CS(=O)C(O)C(=O)CCC(=O)O → CS(=O)C(O)C1(O)CCC(=O)O1

Start (Å)
C 1.35 -0.00 -0.26
O 1.96 0.41 0.91
C 0.03 -0.74 -0.08
O -0.38 -1.41 -1.01
C -0.69 -0.58 1.22
S 0.95 1.56 -1.22
C 2.61 1.79 -1.87
O 0.81 2.53 -0.10
C -1.94 -1.45 1.37
C -3.15 -0.93 0.62
O -4.11 -0.48 1.18
O -3.09 -1.00 -0.72
H 2.01 -0.61 -0.87
H 1.65 1.33 1.06
H 0.03 -0.80 2.01
H -0.92 0.49 1.34
H 2.81 1.03 -2.62
H 3.32 1.74 -1.04
H 2.63 2.78 -2.32
H -2.22 -1.50 2.42
H -1.71 -2.46 1.03
H -2.23 -1.36 -0.98

Saddle point (Å), 46.7 kcal/mol above the start
C 0.97 0.36 -0.16
O 1.20 1.21 0.90
C 0.03 -0.79 0.09
O -0.18 -1.58 -0.92
C -0.13 -1.29 1.51
S 0.31 1.43 -1.56
C 1.91 1.79 -2.29
O -0.07 2.66 -0.80
C -1.58 -1.70 1.67
C -2.43 -0.70 0.90
O -3.58 -0.46 1.07
O -1.68 -0.12 -0.11
H 1.90 -0.09 -0.52
H 0.70 2.03 0.69
H 0.56 -2.13 1.64
H 0.15 -0.50 2.20
H 2.29 0.88 -2.76
H 2.58 2.14 -1.51
H 1.75 2.56 -3.03
H -1.91 -1.73 2.71
H -1.77 -2.67 1.23
H -1.29 -0.98 -0.87

Product (Å), -4.3 kcal/mol from the start
C 0.76 0.43 -0.18
O 0.92 1.36 0.83
C -0.28 -0.64 0.11
O -0.33 -1.57 -0.93
C -0.05 -1.39 1.42
S 0.25 1.40 -1.70
C 1.91 1.76 -2.25
O -0.28 2.65 -1.09
C -1.47 -1.73 1.85
C -2.30 -0.64 1.20
O -3.43 -0.33 1.42
O -1.55 -0.01 0.25
H 1.71 -0.07 -0.40
H 0.35 2.12 0.58
H 0.58 -2.26 1.24
H 0.43 -0.73 2.13
H 2.37 0.85 -2.62
H 2.47 2.18 -1.41
H 1.83 2.49 -3.05
H -1.63 -1.73 2.92
H -1.81 -2.68 1.45
H -0.76 -1.15 -1.68

Bond lengths, start to saddle to product (Å; atoms in order): O12–H22 0.97, 1.21, 2.38; C3–O12 3.20, 1.85, 1.42; O4–H22 1.85, 1.26, 0.96